Computed reactions and their energies (electronic energies, gas phase; products apart; closed-shell steps only)

Reactions of ClCCCCc1ccccc1

| product | reaction energy (kcal/mol) |
|---|---|
| C=CCCc1ccccc1.Cl | 19.1 ± 0.8 |
| C=C1C=CC=CC1.C=CCCl | 56.9 ± 0.8 |

Reactions of C=C(O)CC[O-]

| product | reaction energy (kcal/mol) |
|---|---|
| [CH-]=C(O)CCO | 14.7 ± 0.2 |
| C=C(O)[CH-]CO | 4.8 ± 0.2 |

Reactions of Fc1ccc(CCCCl)cc1

| product | reaction energy (kcal/mol) |
|---|---|
| C=CCc1ccc(F)cc1.Cl | 20.1 ± 0.8 |
| C=C1C=CC(F)=CC1.C=CCl | 58.3 ± 0.8 |
| F[C@H]1C=C[C@]2(C=C1)C[C@@H]2CCl | 40.3 ± 0.8 |
| C=Cc1ccc(F)cc1.CCl | 24.4 ± 0.8 |
| FC1=CC=C2CC[C@@H](Cl)[C@@H]2C1 | 15.8 ± 0.8 |
| FC1=C[C@@H]2C(=CC1)CC[C@H]2Cl | 16.8 ± 0.8 |

Reactions of CC(N)COC(F)=C=C=O

| product | reaction energy (kcal/mol) |
|---|---|
| C=C(C)N.O=C=CC(=O)F | -20.0 ± 0.7 |
| CC(N)C=O.O=CC#CF | 43.0 ± 0.7 |
| C/C=C/OC(F)=C=C=O.N | 15.7 ± 0.7 |
| C[C@@H](N)[C@H]1OC(F)=CC1=O | -33.8 ± 0.7 |